[1,4] shift of a group: 12 computed examples (gas phase, electronic energies; closed-shell steps only; from a machine-learned potential)

(barrier, reaction energy; kJ/mol)
CC(Cl)N=[N+]=[N-]>>C/C=N/N=N\Cl  157 ± 2  111 ± 2
CSC(C)N=[N+]=[N-]>>C/C=N/N=N\SC  169 ± 2  51 ± 2
CC(S)N=[N+]=[N-]>>C/C=N\N=N/S  180 ± 2  63 ± 2
CC(=O)C(C)N=[N+]=[N-]>>C/C=N\N=N/C(C)=O  253 ± 2  50 ± 2
CC(C=O)N=[N+]=[N-]>>C/C=N\N=N/C=O  253 ± 2  57 ± 2
CC(N=[N+]=[N-])c1ccc(Cl)cc1>>C/C=N\N=N/c1ccc(Cl)cc1  258 ± 4  81 ± 4
COC(C)N=[N+]=[N-]>>C/C=N\N=N/OC  259 ± 2  137 ± 2
CC(N=[N+]=[N-])c1ccccc1>>C/C=N\N=N/c1ccccc1  260 ± 3  80 ± 3
CC(N=[N+]=[N-])c1ccc(C(F)(F)F)cc1>>C/C=N\N=N/c1ccc(C(F)(F)F)cc1  265 ± 10  80 ± 4
CC(O)N=[N+]=[N-]>>C/C=N/N=N\O  268 ± 2  126 ± 2
CC(C)(C)CCN=[N+]=[N-]>>C=N/N=N\CC(C)(C)C  325 ± 3  77 ± 3
CC(N=[N+]=[N-])c1ccccc1>>C/N=N\N=C/c1ccccc1  347 ± 3  74 ± 3